Computed reactions, easiest found (electronic energies, gas phase; products apart; ±3 kJ/mol)

reaction, reaction energy, barrier (kJ/mol)
C/N=C(\C)C(O)(O)N(C)S >> C/N=C(\C)C(=O)N(C)S.O  22  162
C/N=C(\C)C(O)(O)N(C)S >> C/N=C(\C)C(=O)O.CNS  13  171
O=C=C1ONSC(=S)C1=O >> O=C1OC2=C1ONSC2=S  41  71
CCC(N)/C=N/CCO >> CC[C@@H](N)[C@@H]1NCCO1  -32  217
CCC(N)/C=N/CCO >> C=NCC(N)CC.C=O  102  226